Calculated barriers (gas phase, no zero-point energy; relative to separate molecules; closed-shell steps only; from a machine-learned potential)

reaction, barrier (kJ/mol)
CN=[N+]=[N-].O=C/C=C/CCl -> CN1N=N[C@@H](CCl)[C@@H]1C=O | 74 ± 3
CN=[N+]=[N-].O=C/C=C/CCl -> CN1N=NOC1/C=C/CCl | 102 ± 3
CC(=O)N/C=C/CCl.NO -> CC(=O)NCC(CCl)NO | 183 ± 3
CC(=O)N/C=C/CCl.NO -> CC(=O)NO.N/C=C/CCl | 186 ± 3
CC(=O)N/C=C/CCl.NO -> CC(=O)NCC(CCl)ON | 238 ± 3
C#[N+][O-].N#C/C=C\CCl -> N#C[C@@H]1C=NO[C@@H]1CCl | 51 ± 3
C#[N+][O-].N#C/C=C\CCl -> ClC/C=C\c1cnon1 | 101 ± 3
C#[N+][O-].N#C/C=C\CCl -> C=NOC(C#N)/C=C/Cl | 146 ± 9
C#[N+][O-].N#C/C=C\CCl -> [O-]/N=C/[N+]#C/C=C\CCl | 192 ± 9
C#[N+][O-].N#C/C=C\CCl -> [O-][N+]#CN=C=CCCCl | 300 ± 3
NC(=O)/C=C/CCl.NO -> NOC(/C=C(/N)O)CCl | 107 ± 3
NC(=O)/C=C/CCl.NO -> NOC(N)(O)/C=C/CCl | 154 ± 3
C#[N+][O-].CN(C)/C=C/CCl -> CN(C)[C@@H]1ON=C[C@H]1CCl | 57 ± 3
C[C@@]1(Cl)CN=C[C@H]1O -> CC1=CN=CC1O.Cl | 238 ± 2
C[C@@]1(Cl)CN=C[C@H]1O -> C[C@@]1(Cl)CN[C@H]2O[C@H]21 | 294 ± 2
C[C@@]1(Cl)CN=C[C@H]1O -> CC1(Cl)C=CN=C1.O | 310 ± 2
C[C@@]1(Cl)CN=C[C@H]1O -> [C-]#[N+]CC(C)(Cl)CO | 327 ± 2
C[C@@]1(Cl)CN=C[C@H]1O -> C=NCC(C)(Cl)C=O | 381 ± 2
Br.OCC/C=C/CCl -> OCCCC(Br)CCl | 145 ± 2
Br.OCC/C=C/CCl -> OCCC(Br)CCCl | 153 ± 2
O=C(F)SCC1=C=CCCC1 -> O=C(F)C1=CCCCC12CS2 | 84 ± 3
O=C(F)SCC1=C=CCCC1 -> C=C1CCCC=C1OC(F)=S | 130 ± 3
O=C(F)SCC1=C=CCCC1 -> C=C1CCCC=C1F.O=C=S | 198 ± 3
O=C(F)SCC1=C=CCCC1 -> C=C.C=CC#CCSC(=O)F | 213 ± 3
O=C(F)SCC1=C=CCCC1 -> C#CC(=C)CSC(=O)F.C=C | 215 ± 3